Retro-[2+2] cycloaddition: 6 computed examples (electronic energies, gas phase; products apart; closed-shell steps only; machine-learned potential)

(reaction energy, barrier; kJ/mol)
- CC1(C)CCC1(C)P → C=C(C)C.C=C(C)P: 77 ± 2, 252 ± 9
- N#COC1CCO1 → C=COC#N.C=O: 78 ± 2, 310 ± 2
- C[C@]1(N)N[C@H](N)O1 → CC(N)=O.N=CN: -59 ± 2, 124 ± 2
- C[C@H]1C[C@@H](OC#N)O1 → C=COC#N.CC=O: 67 ± 2, 288 ± 2
- C/N=C1/ONS1 → CN=C=S.N=O: 14 ± 2, 157 ± 9
- CC[C@]12O[C@H](Cl)N1[C@H]2C → CCC1=NC1C.O=CCl: 16 ± 3, 185 ± 3